Computed reactant, transition state and product (gas phase, no zero-point energy; ±0.6 kcal/mol)

NC[C@@]12C[C@@H]1C(=O)O2 → NCC(=O)CC=C=O

15
reactant, positions in Å
N -1.1 -1.8 -0.0
C -1.4 -0.4 0.1
C -0.1 0.4 -0.2
C 0.4 1.6 0.4
C 1.2 0.4 0.5
C 1.8 -0.0 -0.8
O 2.8 -0.3 -1.3
O 0.6 0.1 -1.4
H -0.8 -2.0 -1.0
H -2.0 -2.3 0.1
H -2.1 0.0 -0.6
H -1.7 -0.1 1.1
H 0.8 2.4 -0.3
H -0.0 2.0 1.3
H 1.5 -0.0 1.5

15
transition state, 23.1 kcal/mol above the reactant
N -1.1 -1.8 -0.3
C -1.3 -0.4 0.1
C -0.2 0.4 -0.3
C 0.4 1.6 0.4
C 1.4 0.5 0.6
C 1.9 -0.1 -0.5
O 2.6 -0.9 -1.0
O 0.4 0.2 -1.5
H -0.7 -1.8 -1.2
H -2.0 -2.3 -0.3
H -2.2 0.1 -0.4
H -1.5 -0.3 1.2
H 0.6 2.5 -0.2
H -0.2 1.8 1.3
H 1.9 0.4 1.6

15
product, -8.4 kcal/mol relative to the reactant
N -1.6 -1.7 -0.7
C -1.3 -0.5 0.1
C -0.3 0.3 -0.6
C 0.4 1.3 0.2
C 1.7 0.7 0.9
C 2.5 -0.1 0.2
O 3.3 -0.7 -0.4
O 0.0 0.1 -1.8
H -1.4 -1.5 -1.7
H -2.6 -2.0 -0.6
H -2.2 0.2 0.2
H -1.0 -0.8 1.1
H 0.7 2.2 -0.4
H -0.2 1.7 1.0
H 1.9 0.9 1.9

Changing bonds at start, saddle and product (Å; atoms numbered as listed): C3–C5 1.50, 1.90, 2.46; C6–O8 1.39, 1.76, 3.16


BCSSC(=O)C#CC → BCSSC(O)=C=C=C ([1,5] hydrogen shift)

16
reactant, positions in Å
B 1.6 2.2 -1.0
C 0.6 1.9 0.2
S 1.4 0.8 1.4
S -0.0 0.6 2.8
C -1.2 -0.6 2.3
O -2.1 -0.9 3.0
C -1.0 -1.2 1.0
C -0.8 -1.7 -0.1
C -0.6 -2.4 -1.4
H 1.2 3.0 -1.8
H 2.6 1.7 -1.2
H -0.3 1.5 -0.2
H 0.3 2.8 0.7
H -1.4 -3.0 -1.7
H -0.4 -1.6 -2.2
H 0.3 -3.0 -1.4

16
transition state, 61.5 kcal/mol above the reactant
B 0.1 3.4 -1.8
C 0.2 2.4 -0.7
S 1.7 1.3 -0.8
S 1.8 0.4 1.0
C 0.6 -0.9 0.9
O -0.1 -1.0 -0.1
C 0.6 -1.8 2.1
C -0.1 -2.7 1.7
C -1.0 -3.4 0.9
H -0.8 4.1 -1.8
H 0.9 3.5 -2.7
H -0.6 1.7 -0.6
H 0.3 2.9 0.3
H -0.6 -2.1 0.1
H -2.0 -3.3 1.1
H -0.6 -4.3 0.4

16
product, +23.9 kcal/mol relative to the reactant
B 0.6 3.7 -1.8
C 0.4 2.7 -0.7
S 1.6 1.3 -0.7
S 1.1 0.3 1.0
C -0.2 -0.8 0.5
O -1.2 -0.1 -0.1
C -0.2 -2.0 0.9
C -0.2 -3.3 1.2
C -0.2 -4.5 1.6
H -0.0 4.7 -1.8
H 1.4 3.5 -2.7
H -0.6 2.3 -0.7
H 0.5 3.2 0.3
H -1.9 -0.8 -0.4
H -1.1 -5.1 1.5
H 0.6 -5.0 2.1

Changing bonds at start, saddle and product (Å; atoms numbered as listed): C9–H14 1.09, 1.53, 4.55; O6–H14 5.16, 1.21, 0.96


C=C=C(CC)N1C2C=[PH]21 → C=C=C(CC)/N=C/C=P

19
reactant, positions in Å
C 0.8 0.6 -2.7
C 0.5 0.1 -1.6
C 0.3 -0.4 -0.4
C -0.4 -1.7 -0.2
C -1.8 -1.6 0.5
N 0.7 0.3 0.8
C 1.5 1.4 0.8
C 0.9 2.2 1.7
P -0.3 1.0 2.1
H 0.1 1.2 -3.3
H 1.8 0.4 -3.2
H -0.6 -2.1 -1.2
H 0.3 -2.4 0.3
H -2.2 -2.6 0.5
H -1.6 -1.3 1.5
H -2.4 -0.9 0.0
H 2.4 1.5 0.2
H 1.3 3.1 2.2
H -1.4 1.5 1.3

19
transition state, 20.6 kcal/mol above the reactant
C 0.5 0.9 -2.7
C 0.4 0.3 -1.5
C 0.3 -0.4 -0.4
C -0.1 -1.8 -0.3
C -1.4 -2.0 0.5
N 0.5 0.3 0.8
C 1.3 1.3 0.9
C 0.9 2.2 1.8
P -0.8 1.8 2.2
H -0.4 1.4 -3.1
H 1.4 1.0 -3.2
H -0.2 -2.2 -1.3
H 0.7 -2.4 0.2
H -1.7 -3.1 0.6
H -1.3 -1.6 1.5
H -2.2 -1.5 0.0
H 2.1 1.4 0.2
H 1.5 3.0 2.3
H -1.3 1.8 0.9

19
product, -1.7 kcal/mol relative to the reactant
C 0.7 0.9 -2.8
C 0.5 0.3 -1.6
C 0.3 -0.3 -0.5
C 0.0 -1.8 -0.4
C -1.4 -2.1 -0.1
N 0.1 0.4 0.7
C 0.9 1.4 0.9
C 0.7 2.2 2.1
P -0.5 2.3 3.2
H -0.2 1.3 -3.3
H 1.6 1.1 -3.2
H 0.3 -2.3 -1.3
H 0.7 -2.2 0.4
H -1.6 -3.2 0.1
H -1.8 -1.6 0.8
H -2.1 -1.8 -0.9
H 1.7 1.6 0.2
H 1.6 2.9 2.3
H -1.4 1.3 2.6

Bond lengths, start to saddle to product (Å; atoms in order): N6–P9 1.78, 2.37, 3.21; C7–P9 2.28, 2.47, 2.83